Loss of acetaldehyde, calculated (gas phase, electronic energies; products apart; closed-shell steps only)

(reaction energy; kJ/mol)
- CC(=O)OC(C)CCN → CC(=O)CCN.CC=O: 103 ± 3
- CCC(=O)OC(C)C → CC=O.CCC(C)=O: 111 ± 1
- CCCC(=O)OC(C)C → CC=O.CCCC(C)=O: 112 ± 2
- C[C@@H](O)[C@H](CCF)N(C)CO → CC=O.CN(CO)CCCF: 58 ± 3
- CC(C)OC(=O)CCC#N → CC(=O)CCC#N.CC=O: 110 ± 3
- CC(CC(F)F)OC(=O)CCCl → CC=O.O=C(CCCl)CC(F)F: 117 ± 4